Computed reactions, easiest found (gas phase, electronic energies; products apart; closed-shell steps only; ±0.6 kcal/mol)

C=CC(OC(=O)CCC(C)=O)c1ccco1

| product | barrier (kcal/mol) | reaction energy (kcal/mol) |
|---|---|---|
| CC(=O)CCC(=O)OC/C=C\c1ccco1 | 45.1 | -2.4 |

C=CCOC(=O)CF

| product | barrier (kcal/mol) | reaction energy (kcal/mol) |
|---|---|---|
| CC1CO/C(=C/F)O1 | 60.2 | +14.8 |
| CC1CO/C(=C\F)O1 | 60.4 | +14.8 |
| O=C(CF)OC1CC1 | 62.5 | +7.1 |
| C=C=C.O=C(O)CF | 64.5 | +25.1 |
| O=CCCC(=O)CF | 71.2 | -5.2 |
| C=CCO/C(O)=C\F | 74.3 | +30.2 |
| OC1(CF)CC=CO1 | 78.3 | -1.4 |

C=CC(N)OC(=O)CO

| product | barrier (kcal/mol) | reaction energy (kcal/mol) |
|---|---|---|
| C=CC=N.O=C(O)CO | 21.0 | +13.8 |
| N/C=C/COC(=O)CO | 29.3 | +0.9 |
| NC1CCOCC(=O)O1 | 78.0 | -1.3 |
| C=CC(N)O/C(O)=C\O | 79.2 | +29.4 |